Easiest reactions found, calculated (gas phase, no zero-point energy; relative to separate molecules; products apart, ions in contact; closed-shell steps only)

Reactions of C=C(F)C1(O)COO1
1. C=C(F)C(=O)O.C=O; activation energy 26.0 ± 2.1 kcal/mol, ΔE -68.4 ± 0.6 kcal/mol
2. C=C(F)C(=O)COO; activation energy 38.5 ± 0.6 kcal/mol, ΔE -12.5 ± 0.6 kcal/mol
3. C[C@]1(F)O[C@@]12COO2; activation energy 63.5 ± 0.6 kcal/mol, ΔE +5.7 ± 0.6 kcal/mol
4. C=C(F)C(=O)OOC; activation energy 86.5 ± 0.6 kcal/mol, ΔE -17.4 ± 0.6 kcal/mol

* * *

Reactions of CNB1CC1C.O=C1CPC1
1. CNB1CC1CC(=O)CPC; activation energy 78.7 ± 0.8 kcal/mol, ΔE -22.4 ± 0.8 kcal/mol

* * *

Reactions of C[C@H]1OC(=O)[C@@H]1F
1. C/C=C/F.O=C=O; activation energy 41.9 ± 0.5 kcal/mol, ΔE -15.6 ± 0.5 kcal/mol
2. CC(=O)C(F)C=O; activation energy 83.7 ± 0.5 kcal/mol, ΔE +3.1 ± 0.5 kcal/mol

* * *

Reactions of N/C(F)=C1/CON1
1. N=C(C[O-])C(=[NH2+])F; activation energy 18.6 ± 2.1 kcal/mol, ΔE -4.5 ± 2.1 kcal/mol
2. N=C(F)C1=NOC1.[H][H]; activation energy 58.5 ± 0.5 kcal/mol, ΔE +10.6 ± 0.5 kcal/mol

* * *

Reactions of C/C(S)=C(/O)S.C/C=N/COO
1. C/C(S)=C(/O)[S-].C/C=[NH+]/COO; activation energy -0.6 ± 0.8 kcal/mol, ΔE -1.5 ± 0.8 kcal/mol
2. CCN(COO)C(C)(S)C(O)=S; activation energy 34.1 ± 0.8 kcal/mol, ΔE -19.4 ± 0.8 kcal/mol
3. C=CN(COO)[C@](C)(S)[C@@H](O)S; activation energy 48.9 ± 0.8 kcal/mol, ΔE -10.2 ± 0.8 kcal/mol

* * *

Reactions of N/N=C1/CSC=CC(=S)O1
1. NN1C(=O)CSC1C=C=S; activation energy 42.5 ± 0.7 kcal/mol, ΔE -6.4 ± 0.7 kcal/mol
2. C=C1OC(=S)C(C=S)N1N; activation energy 50.1 ± 0.8 kcal/mol, ΔE +13.3 ± 0.7 kcal/mol
3. N=NC(=O)CS/C=C\C=S; activation energy 62.3 ± 0.7 kcal/mol, ΔE +16.7 ± 0.7 kcal/mol